Computed reactions, easiest found (gas phase, electronic energies; reactants and products apart; closed-shell steps only; machine-learned potential)

# C=CC(Cl)(CO)SN

| product | barrier (kcal/mol) | reaction energy (kcal/mol) |
|---|---|---|
| C=C/C(=C\O)SN.Cl | 39 ± 1 | 11 ± 1 |
| C/C=C(\Cl)SN.C=O | 48 ± 1 | 18 ± 1 |
| C/C=C(/Cl)SN.C=O | 49 ± 1 | 20 ± 1 |
| C[C@H]1OC[C@@]1(Cl)SN | 72 ± 1 | 6 ± 1 |

* * *

# C/N=C(\O)F.C=NC(=O)N=N

| product | barrier (kcal/mol) | reaction energy (kcal/mol) |
|---|---|---|
| C=NC(=O)/N=N\C(O)(F)NC | 33 ± 1 | -15 ± 1 |

* * *

# C/N=C(\CS)COC

| product | barrier (kcal/mol) | reaction energy (kcal/mol) |
|---|---|---|
| C=C(CS)NC.C=O | 56 ± 1 | 8 ± 1 |
| C=NC(=C)COC.S | 60 ± 1 | 21 ± 1 |
| CN/C(=C/OC)CS | 65 ± 1 | 1 ± 1 |
| C/N=C1/CS1.COC | 82 ± 1 | 26 ± 1 |
| C/N=C(\C=S)COC.[H][H] | 87 ± 1 | 37 ± 1 |
| C=NC(=C)CS.CO | 90 ± 1 | 15 ± 1 |

* * *

# CC1CPC1=S

| product | barrier (kcal/mol) | reaction energy (kcal/mol) |
|---|---|---|
| C[C@H]1CP2S[C@H]12 | 36 ± 2 | -18 ± 1 |
| C[C@H]1CP2S[C@@H]12 | 37 ± 2 | -18 ± 1 |
| CC1CP=C1S | 49 ± 1 | -2 ± 1 |
| CC1=C(S)PC1 | 50 ± 1 | 0 ± 1 |
| C=P.CC=C=S | 50 ± 1 | 36 ± 1 |
| C=CCPC=S | 66 ± 1 | 7 ± 1 |

* * *

# CCPC(N)(O)F

| product | barrier (kcal/mol) | reaction energy (kcal/mol) |
|---|---|---|
| CCPC(N)=O.F | 21 ± 1 | -5 ± 1 |
| CCPC(=N)O.F | 33 ± 1 | 6 ± 1 |
| CCPC(=O)F.N | 38 ± 1 | 1 ± 1 |
| CCPC(=N)F.O | 58 ± 1 | 12 ± 1 |
| CC/P=C(\N)F.O | 59 ± 1 | 17 ± 1 |

* * *

# COC1=C=CCC(C)NC1

| product | barrier (kcal/mol) | reaction energy (kcal/mol) |
|---|---|---|
| C=NC(C)CCC#COC | 55 ± 1 | 11 ± 1 |
| C=C/C=C(/C/N=C/C)OC | 60 ± 1 | -15 ± 1 |
| C=C(/C=C/CC(C)=N)OC | 65 ± 1 | -26 ± 1 |
| C=C/C=C(/CNC=C)OC | 69 ± 1 | -9 ± 1 |